Calculated reaction energies (gas phase, no zero-point energy; reactants and products apart; closed-shell steps only; machine-learned potential)

**O=C1OONCN1F**
* O=[NH+]CN(F)C(=O)[O-], ΔE = -14.8 ± 0.6 kcal/mol
* F.O=C1N=CNOO1, ΔE = -39.3 ± 0.6 kcal/mol
* O=C1OONN1CF, ΔE = -33.2 ± 0.6 kcal/mol


**O=CC1=CCCC1F**
* F[C@@H]1CC[C@H]2OC=C12, ΔE = 40.5 ± 0.6 kcal/mol
* F.O=CC1=CCC=C1, ΔE = 9.1 ± 0.6 kcal/mol
* C/C=C\C(C=O)=C\F, ΔE = 19.6 ± 0.6 kcal/mol
* O=C[C@@]12CC[C@@H]1[C@@H]2F, ΔE = 31.7 ± 0.6 kcal/mol


**O[C@@H]1SC[C@H]2CN2[C@H]1Cl**
* O=C[C@H](Cl)N1C[C@@H]1CS, ΔE = 5.6 ± 0.6 kcal/mol
* Cl[C@@H]1NC[C@@H]2CS[C@H]1O2, ΔE = -25.7 ± 0.6 kcal/mol
* OC1SCCCN=C1Cl, ΔE = -17.8 ± 0.6 kcal/mol
* C[C@@H]1CS[C@](O)(Cl)C=N1, ΔE = -20.1 ± 0.6 kcal/mol
* O/C=C(\Cl)N1CC1CS, ΔE = 13.8 ± 0.6 kcal/mol
* ClC1=CSCC2CN12.O, ΔE = 6.0 ± 0.6 kcal/mol


**C=NCC(=S)C#CN**
* C=[NH+]CC([S-])=C=C=N, ΔE = 25.2 ± 0.6 kcal/mol
* C=NCC(S)=C=C=N, ΔE = 3.2 ± 0.6 kcal/mol
* C#N.C=C(S)C#CN, ΔE = 5.9 ± 0.6 kcal/mol
* NC1=C=C(S)CN=C1, ΔE = -3.7 ± 0.6 kcal/mol
* C=NC1SC1=C=CN, ΔE = 5.0 ± 0.6 kcal/mol
* C=NCC1=C(C=N)S1, ΔE = 12.9 ± 0.6 kcal/mol


**CSSC(O)(N=O)/N=[NH+]\[O-].FC(Br)C1=CC1**
* CSS[C@@](N=O)(/N=[NH+]\[O-])OC1([C@@H](F)Br)CC1, ΔE = -34.8 ± 1.1 kcal/mol
* CSS[C@@](N=O)(/N=[NH+]\[O-])OC1([C@H](F)Br)CC1, ΔE = -36.2 ± 1.1 kcal/mol
* CSS[C@@](N=O)(/N=[NH+]\[O-])O[C@H]1C[C@@H]1[C@@H](F)Br, ΔE = -36.9 ± 1.1 kcal/mol
* CSS[C@@](N=O)(/N=[NH+]\[O-])O[C@@H]1C[C@H]1[C@H](F)Br, ΔE = -36.0 ± 1.1 kcal/mol


**CSC(=S)CN**
* CS[C@@H]1S[C@@H]1N, ΔE = 6.9 ± 0.4 kcal/mol
* CS/C(S)=C\N, ΔE = 4.2 ± 0.4 kcal/mol
* C[NH2+]CC(=S)[S-], ΔE = 14.4 ± 0.4 kcal/mol
* [CH2-][S+]1SC1CN, ΔE = 39.2 ± 0.5 kcal/mol
* C=C(SC)SN, ΔE = 15.3 ± 0.4 kcal/mol
* CS.S=C1CN1, ΔE = 47.1 ± 0.4 kcal/mol


**C=CC(C)(CC(=S)Br)SCO**
* C=C(Br)SC/C=C(/C)SCO, ΔE = 2.8 ± 0.8 kcal/mol
* C/C=C(\C)CC(=S)Br.OC=S, ΔE = 4.3 ± 0.8 kcal/mol
* Br.C=CC(C)(C=C=S)SCO, ΔE = 27.0 ± 0.8 kcal/mol
* C=C(S)Br.C=CC(=C)SCO, ΔE = 28.2 ± 0.8 kcal/mol
* C=C(S)Br.C=C=C(C)SCO, ΔE = 39.1 ± 0.8 kcal/mol
* C=CC(C)(S)CC(=S)Br.C=O, ΔE = 20.0 ± 0.8 kcal/mol
* C=CC(=C)CC(=S)Br.OCS, ΔE = 20.3 ± 0.8 kcal/mol
* C=CC(C)(/C=C(\S)Br)SCO, ΔE = 8.7 ± 0.8 kcal/mol


**CCC(=C=C=NOC)OC**
* C=O.CC/C(=C\C#N)OC, ΔE = -58.9 ± 0.7 kcal/mol
* C=O.CCC#C/C=N/OC, ΔE = 4.8 ± 0.7 kcal/mol
* C=O.CCC#C/C=N\OC, ΔE = 4.2 ± 0.7 kcal/mol
* C=C.COC#C/C=N/OC, ΔE = 30.2 ± 0.7 kcal/mol


**C#COC.C=N/N=C(\N)Cl**
* C=N/N=C(/Cl)NC(=C)OC, ΔE = -40.5 ± 0.7 kcal/mol
* C=NN(/C=C/OC)C(=N)Cl, ΔE = -32.4 ± 0.7 kcal/mol


**COC(=N)/C=C\Cl**
* COC1=CC(Cl)N1, ΔE = 22.5 ± 0.5 kcal/mol
* COC(N)=C=CCl, ΔE = 24.8 ± 0.5 kcal/mol
* CO.N=C=C=CCl, ΔE = 51.2 ± 0.5 kcal/mol
* N=C1OCC1CCl, ΔE = -1.5 ± 0.5 kcal/mol
* C=CCl.COC#N, ΔE = 28.6 ± 0.5 kcal/mol


**NC1=CC(=S)SC1**
* C=C(N)C=C1SS1, ΔE = 35.2 ± 0.5 kcal/mol
* NC1(C=C=S)CS1, ΔE = 39.5 ± 0.5 kcal/mol
* NC1C=[S+]C([S-])=C1, ΔE = 53.1 ± 2.1 kcal/mol
* NC1=C=C(S)SC1, ΔE = 50.0 ± 0.5 kcal/mol
* N=C1C=C(S)SC1, ΔE = 12.0 ± 0.5 kcal/mol
* Nc1csc(S)c1, ΔE = 3.4 ± 0.5 kcal/mol


**CP(N)SC(Br)=C=N**
* CP=N.N=CC(=S)Br, ΔE = 32.8 ± 0.6 kcal/mol
* C=PN.N=CC(=S)Br, ΔE = 27.6 ± 0.6 kcal/mol
* CP(N)C(=N)C(=S)Br, ΔE = -0.8 ± 0.6 kcal/mol
* CP1NC(N)=C(Br)S1, ΔE = -25.3 ± 0.6 kcal/mol
* CP(N)Br.N=C=C=S, ΔE = 24.9 ± 2.1 kcal/mol